Computed reactions and barriers (electronic energies, gas phase; products apart, ions in contact; from a machine-learned potential)

reactant: C[CH:1]1N=CC=[CH:2]1
product: C[C:1]1=NC=C[CH2:2]1
bonds: broken C1-H3; formed C2-H3
barrier: 111 ± 2 kJ/mol
reaction energy: -7 ± 2 kJ/mol

reactant: C[CH:1]1C=CC=[N:2]1
product: C[c:1]1ccc[nH:2]1
bonds: broken C1-H3; formed N2-H3
barrier: 138 ± 2 kJ/mol
reaction energy: -65 ± 2 kJ/mol

reactant: C1=N[CH:2]([CH3:1])[CH:3]=C1
product: C1=C[CH:3]([CH3:1])[CH:2]=N1
bonds: broken C1-C2; formed C1-C3
barrier: 178 ± 2 kJ/mol
reaction energy: +15 ± 2 kJ/mol

reactant: C1=C[CH:2]([CH3:1])[N:3]=C1
product: c1c[cH:2][n:3]([CH3:1])c1
bonds: broken C1-C2; formed C1-N3
barrier: 222 ± 2 kJ/mol
reaction energy: -35 ± 2 kJ/mol

reactant: CC(/C=C\F)C([OH:1])=[S:2]
product: CC(/C=C\F)C(=[O:1])[SH:2]
bonds: broken O1-H3; formed S2-H3
barrier: 122 ± 2 kJ/mol
reaction energy: -10 ± 2 kJ/mol

reactant: C[CH:1](/C=[CH:2]\F)[C:3](=S)[OH:4]
product: C/[CH:1]=C/[CH2:2]F.S=[C:3]=[O:4]
bonds: broken C1-C3, O4-H5; formed C2-H5
barrier: 193 ± 2 kJ/mol
reaction energy: -37 ± 2 kJ/mol

reactant: C[CH:1](/C=C\F)C(O)=[S:2]
product: C[C:1](/C=C\F)=C(/O)[SH:2]
bonds: broken C1-H3; formed S2-H3
barrier: 251 ± 2 kJ/mol
reaction energy: +46 ± 2 kJ/mol

reactant: C[CH:1](/C=[CH:2]\F)[C:3](O)=[S:4]
product: C[C:1]1=C[C@@H:2](F)[S:4][C@@H:3]1O
bonds: broken C1-H5; formed C2-S4, C3-H5
barrier: 266 ± 2 kJ/mol
reaction energy: -15 ± 2 kJ/mol

reactant: C[CH:1](C(O)=[S:4])/[CH:2]=[CH:3]\F
product: C[C:1]1=C(O)[S:4][CH:3](F)[CH2:2]1
bonds: broken C1-H5; formed C2-H5, C3-S4
barrier: 292 ± 2 kJ/mol
reaction energy: -28 ± 2 kJ/mol

reactant: S[CH2:1][OH2+:2]
product: [OH2:2].[SH+]=[CH2:1]
bonds: broken C1-O2
barrier: 7 ± 1 kJ/mol
reaction energy: +1 ± 1 kJ/mol

reactant: C([OH2+:1])[SH:2]
product: C([OH:1])[SH2+:2]
bonds: broken O1-H3; formed S2-H3
barrier: 82 ± 1 kJ/mol
reaction energy: -7 ± 1 kJ/mol

reactant: S[CH2:1][OH2+:2]
product: [H:3][H:4].[SH+]=[CH:1][OH:2]
bonds: broken C1-H3, O2-H4; formed H3-H4
barrier: 287 ± 1 kJ/mol
reaction energy: +68 ± 1 kJ/mol

reactant: O=[S:3](=O)([CH2:1][OH2+:2])[CH3:4]
product: O=[S:3](=O)([CH2:1][CH3:4])[OH2+:2]
bonds: broken C1-O2, S3-C4; formed C1-C4, O2-S3
barrier: 193 ± 2 kJ/mol
reaction energy: -56 ± 2 kJ/mol